[1,3] shift of a group: 10 computed examples (electronic energies, gas phase; closed-shell steps only; ±0.5 kcal/mol)

(reaction energy; kcal/mol)
- CB(O)C=C=CO → C#CC(O)B(C)O: 6
- CCC1(C)N=COC=N1 → CCC1N=C(C)N=CO1: -1
- NC(=S)C1=CS1 → NC1=C=CSS1: -9
- CPOC#CO → CPC(O)=C=O: -30
- CC1C=C(S)OC1 → C[C@@H]1C[C@H]1C(=O)S: -6
- COC(=C=CCS)C=O → C/C(=C/CS)C(=O)C=O: -30
- CC(=C=CBr)CO → C#CC(C)(Br)CO: -1
- CC#CC1(O)C[SiH2]1 → CC1=C=C(O)C[SiH2]1: -10
- C/C(P)=C(\CO)CBr → C=C(CO)C(C)(P)Br: 2
- C=CC/C(=C/C)SCO → C=CCC(=S)C(C)CO: -4